Calculated relative energies of isomers, kcal/mol (gas phase, electronic energies; best shapes found; machine-learned potential, ±0.5 kcal/mol)

| isomer | energy |
|---|---|
| CC1=CCC(=S)C1=O | 0 |
| CC1=C[C@@H]2S[C@@H]2C1=O | 0 |
| CC1=CC=C(S)C1=O | 3 |

| isomer | energy |
|---|---|
| CO[C@@H]1CC(=O)O[C@@H]1C | 0 |
| C=COC(=O)CCOC | 21 |
| COCCC(=O)CC=O | 22 |
| C=CO/C(O)=C\COC | 49 |

| isomer | energy |
|---|---|
| O=C1CCC=C(Cl)O1 | 0 |
| O=C1CCC=C1OCl | 46 |
| OC1=CCC=C1OCl | 58 |
| OC1=C(OCl)C=CC1 | 59 |
| O=C=CC/C=C/OCl | 73 |
| C/C=C\C(=C=O)OCl | 77 |

| isomer | energy |
|---|---|
| OC(CF)C(=S)/C=C\Cl | 0 |
| OC(=C/Cl)/C(S)=C\CF | 3 |
| OC(CF)C(S)=C=CCl | 16 |

| isomer | energy |
|---|---|
| N/C=N\N | 0 |
| [NH-]NC=[NH2+] | 25 |
| N[C]NN | 27 |

| isomer | energy |
|---|---|
| C=COC(=O)Cc1cccs1 | 0 |
| C=COC(=O)/C=C1/C=CCS1 | 8 |
| C=CO/C(O)=C/c1cccs1 | 22 |
| C=C=CC(=S)CC(=O)OC=C | 47 |

| isomer | energy |
|---|---|
| CCOC(=O)C(C)=O | 0 |
| CCOC(=O)C1CO1 | 25 |
| CCO/C(O)=C1/CO1 | 65 |

| isomer | energy |
|---|---|
| C/C(=C\C=N)SN | 0 |
| C=C(/C=C\N)SN | 1 |
| NSC1=CC(N)C1 | 15 |

| isomer | energy |
|---|---|
| N/N=C\S | 0 |
| [NH-]/[NH+]=C\S | 22 |
| NN[C]S | 30 |

| isomer | energy |
|---|---|
| C=C(C)C(C)=C=C=O | 0 |
| C=C(C)[C@@]12C[C@H]1C2=O | 15 |
| CC(C)=C1CC1=C=O | 15 |
| C[C@@H]1C[C@]12CC2=C=O | 25 |